Computed reactant, transition state and product (gas phase, no zero-point energy; ±0.4 kcal/mol)

C=CC(C)(C)C(C)C=O → C/C=C\OCC=C(C)C ([3,3] sigmatropic shift)

Reactant (Å):
C -1.7 1.9 0.1
C -1.0 1.0 -0.5
C -0.4 -0.2 0.2
C -1.0 -1.5 -0.4
C -0.7 -0.3 1.7
C 1.1 -0.2 -0.0
C 1.6 -0.6 -1.4
C 1.7 1.1 0.4
O 2.5 1.7 -0.3
H -1.9 1.9 1.1
H -2.1 2.7 -0.5
H -0.8 1.0 -1.6
H -2.1 -1.6 -0.2
H -0.5 -2.4 -0.0
H -0.9 -1.5 -1.5
H -1.8 -0.3 1.9
H -0.3 -1.1 2.2
H -0.3 0.6 2.2
H 1.6 -1.0 0.7
H 2.7 -0.5 -1.5
H 1.2 0.0 -2.2
H 1.4 -1.7 -1.6
H 1.4 1.5 1.3

Transition state (Å), 43.9 kcal/mol above it:
C -0.7 2.1 -0.2
C -1.0 0.8 -0.6
C -0.9 -0.3 0.2
C -1.2 -1.7 -0.4
C -1.1 -0.2 1.7
C 1.5 -0.3 0.1
C 1.7 -0.5 -1.4
C 1.5 1.0 0.6
O 1.2 2.0 -0.0
H -0.9 2.4 0.8
H -0.8 2.9 -1.0
H -1.1 0.6 -1.7
H -2.2 -1.9 -0.1
H -0.5 -2.4 0.1
H -1.1 -1.7 -1.4
H -2.1 -0.4 1.9
H -0.5 -0.9 2.2
H -0.8 0.8 2.1
H 1.7 -1.1 0.7
H 2.7 -0.7 -1.6
H 1.4 0.4 -2.0
H 1.1 -1.4 -1.8
H 1.5 1.0 1.7

Product (Å), at 13.7 kcal/mol:
C -0.3 1.5 -0.2
C -1.2 0.4 -0.5
C -1.9 -0.3 0.5
C -2.8 -1.5 0.0
C -1.9 -0.1 1.9
C 2.8 -0.2 -0.4
C 3.5 0.2 -1.6
C 1.7 0.3 0.0
O 1.0 1.3 -0.7
H -0.3 1.8 0.8
H -0.7 2.4 -0.8
H -1.3 0.1 -1.5
H -3.8 -1.3 0.3
H -2.5 -2.4 0.5
H -2.8 -1.6 -1.0
H -2.9 0.2 2.3
H -1.6 -1.0 2.5
H -1.2 0.7 2.2
H 3.3 -0.9 0.3
H 4.5 0.7 -1.4
H 2.9 0.9 -2.2
H 3.8 -0.7 -2.2
H 1.2 0.0 1.0

Bond lengths, start to saddle to product (Å; atoms in order): C3-C6 1.56, 2.40, 4.83; C1-O9 4.24, 1.99, 1.43